Isomers, calculated energies in eV (electronic energies, gas phase; best shapes found; ±0.03 eV)

isomer,energy
C1CC2=NCC(CC2)S1,0.00
C1=C2CCC(CN2)SC1,0.28
C=CSCCC(=C)N=C,0.84